Calculated start, saddle point and product (gas phase, no zero-point energy; ±0.6 kcal/mol)

CC#CCC(=O)N=[N+]=[N-] → CC#CCc1nnno1 (ring closure (ring of 5))

Reactant (Å):
C 0.80 -0.61 0.54
C 1.53 0.63 0.07
O 1.08 1.51 -0.61
N 2.87 0.61 0.56
N 3.51 1.62 0.19
N 4.15 2.50 -0.09
C -0.61 -0.63 0.18
C -1.77 -0.64 -0.11
C -3.19 -0.64 -0.46
H 0.94 -0.68 1.63
H 1.33 -1.47 0.12
H -3.73 0.09 0.14
H -3.32 -0.39 -1.51
H -3.63 -1.62 -0.28

Transition state (Å), 19.2 kcal/mol above it:
C 0.80 -0.79 0.61
C 1.73 0.35 0.31
O 1.42 1.33 -0.40
N 2.97 0.26 0.86
N 3.56 1.38 0.41
N 3.07 2.19 -0.27
C -0.57 -0.58 0.17
C -1.71 -0.43 -0.19
C -3.08 -0.23 -0.64
H 0.85 -0.98 1.68
H 1.23 -1.68 0.13
H -3.57 0.55 -0.06
H -3.11 0.05 -1.69
H -3.66 -1.15 -0.52

Product (Å), at +14.2 kcal/mol:
C 0.80 -0.94 0.64
C 1.78 0.16 0.42
O 1.49 1.19 -0.35
N 2.98 0.23 0.92
N 3.48 1.41 0.42
N 2.66 1.99 -0.32
C -0.55 -0.62 0.18
C -1.66 -0.35 -0.20
C -2.99 -0.02 -0.68
H 0.81 -1.19 1.70
H 1.18 -1.82 0.11
H -3.42 0.79 -0.10
H -2.96 0.30 -1.73
H -3.65 -0.88 -0.61

Changing bonds at start, saddle and product (Å; atoms numbered as listed): O3-N6 3.27, 1.87, 1.42


C=C=C1N=CC(C)CS1 → C=CC1=NC=C(C)CS1 ([1,5] hydrogen shift)

Reactant (Å):
C 0.61 -4.08 0.17
C 0.52 -2.78 0.25
C 0.41 -1.47 0.37
N 1.28 -0.64 -0.35
C 1.12 0.62 -0.37
C 0.04 1.47 0.25
C -0.31 2.61 -0.69
C -1.19 0.64 0.58
S -0.75 -0.82 1.55
H 0.07 -4.64 -0.59
H 1.23 -4.63 0.86
H 1.87 1.18 -0.93
H 0.44 1.88 1.18
H -0.72 2.23 -1.63
H 0.58 3.20 -0.93
H -1.05 3.28 -0.24
H -1.90 1.21 1.19
H -1.70 0.32 -0.33

Transition state (Å), 57.0 kcal/mol above it:
C 1.29 -2.26 1.53
C 0.57 -1.67 0.60
C -0.23 -1.81 -0.55
N 0.39 -1.21 -1.62
C 0.30 0.11 -1.57
C -0.19 0.77 -0.39
C 0.27 2.17 -0.09
C -1.57 0.41 0.08
S -1.93 -1.38 -0.24
H 1.43 -3.34 1.52
H 1.76 -1.69 2.32
H 0.84 0.65 -2.33
H 0.48 -0.35 0.53
H -0.33 2.91 -0.63
H 1.31 2.30 -0.38
H 0.18 2.38 0.97
H -1.71 0.68 1.12
H -2.31 0.91 -0.53

Product (Å), at -23.6 kcal/mol:
C 0.34 -3.06 2.07
C 1.12 -2.21 1.40
C 0.64 -1.10 0.58
N 1.48 -0.25 0.13
C 1.08 0.76 -0.75
C -0.16 1.26 -0.86
C -0.50 2.37 -1.79
C -1.24 0.73 0.03
S -1.10 -1.06 0.22
H -0.73 -2.96 2.08
H 0.78 -3.88 2.64
H 1.89 1.16 -1.35
H 2.20 -2.29 1.43
H -1.28 2.06 -2.50
H 0.37 2.70 -2.36
H -0.90 3.23 -1.24
H -1.22 1.21 1.01
H -2.23 0.90 -0.40

Bond lengths, start to saddle to product (Å; atoms in order): C6-H13 1.09, 1.60, 4.84; C2-H13 4.76, 1.32, 1.08